Addition, calculated barrier and reaction energy (gas phase, no zero-point energy; relative to separate molecules; closed-shell steps only)

(barrier, reaction energy; eV)
CC(C)=CN=N.ClC1=[C-][S+]=CC1>>CC(C)(/C=N/[NH-])C1=C(Cl)CC=[S+]1  0.18 ± 0.04  -1.23 ± 0.09
C=C1OOC1=C=C=O.NCC(O)CCl>>C=C1OO/C1=C/C(=O)NCC(O)CCl  1.18 ± 0.04  -2.17 ± 0.04
C=COC(=O)Cl.CC1=C(F)C1F>>C=CO[C@@](O)(Cl)[C@]1(F)C(=C)[C@@H]1F  2.41 ± 0.04  -0.07 ± 0.04
CONC(=O)Br.O=COCBr>>CON(C(=O)Br)C(O)OCBr  1.67 ± 0.03  -0.13 ± 0.03
BrCC1=CC1.CC(O)(P)OP>>C[C@@](O)(OP)P[C@@H]1C[C@H]1CBr  2.39 ± 0.04  -2.41 ± 0.03
N#CCN.[CH2-][S+](C)C>>C[S+](C)C/N=[C-]\CN  2.08 ± 0.02  +2.02 ± 0.02
C=C=C(C)Cl.NC(=S)C(=O)F>>C=C(Cl)C(=C)C(O)(F)C(N)=S  1.25 ± 0.03  -0.97 ± 0.03
C#CC(F)N=C.CC#CC(O)=S>>C=C=C(/C=C/C(F)N=C)C(O)=S  1.30 ± 0.04  -1.95 ± 0.04
C=C(C)C(=C)C.NC(F)C1CC1>>C=C(C)C(C)(C)NC(F)C1CC1  2.74 ± 0.04  -0.58 ± 0.04
CC(O)CPO.O=C1C2CNN12>>C[C@@H](O)CP(O)O[C@@H]1[C@@H]2CNN12  1.32 ± 0.04  -2.11 ± 0.04
C#CC(F)N=C.CC#CC(O)=S>>C#CC(F)NCC(=C=C)C(O)=S  1.42 ± 0.04  -1.09 ± 0.04
C/C(O)=C(\N)O.C=C1[C@@H](C)[C@@H]1Cl>>C[C@H]1[C@H](Cl)[C@]1(C)[C@](C)(O)C(N)=O  0.78 ± 0.04  -2.70 ± 0.04
C=CC1CN=N1.OC1CC=C1F>>C=C[C@@H]1C=NN1[C@@H]1C[C@@H](O)[C@H]1F  1.77 ± 0.04  -1.21 ± 0.04
C=CONF.O=CCC#CO>>O=CCC#COCCONF  2.19 ± 0.03  -0.71 ± 0.03
C=C/C=C\Cl.CONC(N)O>>CON[C@@H](N)O[C@@H](C)/C=C\Cl  2.34 ± 0.03  -0.51 ± 0.03